Addition, calculated barrier (gas phase, no zero-point energy; relative to separate molecules; closed-shell steps only)

(barrier; kcal/mol)
BC(O)=C=NC.NP/N=C\F → BC(=O)/C(=N\C)C(F)NPN: 30.1 ± 0.8
C#CSCCC.C[SiH2]/C=C\O → C=C(O/C=C\[SiH2]C)SCCC: 47.5 ± 0.8
C=CC(F)(F)F.C=CN(C)C → C[NH+](C)[CH-]C/C=C\C(F)(F)F: 62.0 ± 0.8
C=CCO.NN → NNCCCO: 45.1 ± 0.5
C=CCO.C=COC → COCCC/C=C/O: 38.5 ± 0.4
C=CCCO.CNC → CNCCCCCO: 86.3 ± 0.6
C#CC(C)N=C.C=CC(=C)NO → C=NC(C)=C=CCCC(=C)NO: 34.1 ± 0.8
C=CNC(C)=O.Cl → CC(=O)NC(C)Cl: 21.0 ± 0.5
C=CCC#N.CN → CNC(C)CC#N: 51.9 ± 0.5
C1=CCC=C1.C=CCC=C → C=C/C=C/CC1CC=CC1: 33.3 ± 0.4
C=CO.C=CSC → CSC(C)CC=O: 28.1 ± 0.5
C=CCC(C)=O.c1ccoc1 → C=CCC(=C)OC1CC=CO1: 49.0 ± 0.5
C=Cc1cccs1.Cl → CC(Cl)c1cccs1: 31.0 ± 0.6
C=COC(C)=O.CNC → CC(=O)OC(C)N(C)C: 41.1 ± 0.7
C=CC1CCC1.c1cc[nH]c1 → C[C@H](C1CCC1)[C@H]1C=CN=C1: 50.4 ± 0.8